Calculated relative energies of isomers, kcal/mol (gas phase, no zero-point energy; best shapes found; machine-learned potential)

C=C(/C=N/C)C(=O)N=P  0.0
C=C(C#N)C1PON1C  31.4 ± 0.6
C=C1C=[PH]=[N+]=C1O[N-]C  60.2 ± 2.1
C=C1C2=NPC1N(C)O2  89.5 ± 0.6